Isomers, calculated energies in kcal/mol (gas phase, no zero-point energy; best shapes found)

CC1(O)C=CC(=S)O1  0
CC(=O)/C=C\C(O)=S  5 ± 1
C=CC(=S)OC(C)=O  7 ± 1
C[C@]12OC(=S)C[C@H]1O2  17 ± 1
C/C(O)=C\C1SC1=O  19 ± 1
CC(=O)C(O)C=C=S  22 ± 1

C[C@]1(P)C[C@@](F)(C=S)S1  0
CC(P)(S)CC(F)=C=S  15 ± 1
CC1(CC(F)=C=S)[PH3]S1  42 ± 1

C[C@@H]1[C@H](C(=O)O)N=C[C@H]1[SiH3]  0
N=CC([SiH3])C/C=C\C(=O)O  12 ± 1
N=CC([SiH3])C/C=C/C(=O)O  12 ± 1
O=C1OCCC1N/C=C\[SiH3]  13 ± 1
C=CC(/N=C/C[SiH3])C(=O)O  20 ± 1
C=CC(N/C=C\[SiH3])C(=O)O  21 ± 1
C=CC(/[NH+]=C\C[SiH3])C(=O)[O-]  45 ± 1

CS(=O)C1CC=CNC1  0
C=CCC(C=N)S(C)=O  15 ± 1
C=CCN/C=C/S(C)=O  21 ± 1
CC1CNC=[C-][S+](C)O1  46 ± 1
C=CCN/C=C/[S+]([CH2-])O  52 ± 1
C=CC1NC1[CH-][S+](C)O  56 ± 1

C=C[C@H](N/C=C/[C@@H]1CO1)C(C)=O  0
C=C[C@H](N/C=C/CC=O)[C@H]1CO1  8 ± 1
C=C[C@@H](CC=O)N/C=C/[C@@H]1CO1  8 ± 1
C=C[C@H](NC/C=C\C=O)[C@H]1CO1  12 ± 1
C=C[C@H](/N=C/C[C@@H]1CO1)[C@H]1CO1  25 ± 1
C=C[C@H](N/C=C/[C@@H]1CO1)[C@H]1CO1  30 ± 1

CC[C@H]1/C(=N/C)OS[C@@]1(C)O  0
CC/C(C(C)=O)=C(/NC)OS  9 ± 1
CCC(/C(=N/C)OS)=C(\C)O  12 ± 1

CC(C)(F)NC(C)(C)C=O  0
CC(C)N(F)C(C)(C)C=O  52 ± 1
CC(C)N(F)C(C)CC=O  53 ± 1

C=CCC(C=N)OC  0
C=CC/N=C/COC  7 ± 1
C=CCN/C=C/OC  10 ± 1

C#CC1=C(C=S)CCS1  0
C=C1C(=S)C2=C1SCC2  1 ± 1
C=C=C1SCCC1=C=S  10 ± 1
C=C=C(S)C(=C=S)C=C  28 ± 1
C1#CSCC#CSCC1  31 ± 1

NSC(Br)=C=C=S  0
NSC(=S)C#CBr  7 ± 1
N=[S+]C([S-])=C=CBr  54 ± 2
NSC1=C=C(Br)S1  58 ± 1